Computed reactions and their energies (electronic energies, gas phase; products apart; from a machine-learned potential, ±0.7 kcal/mol)

Start: C[C@@H](P)[C@@H](O)C(S)=C=CCO
* C[C@H]1P[C@](S)(/C=C/CO)[C@@H]1O, reaction energy -19.1 kcal/mol
* C=C=C(S)[C@H](O)[C@@H](C)P.C=O, reaction energy 19.3 kcal/mol

Start: C=CO[C@@H](C)[C@H](N)C#CN
* C/C=C(\N)C#CN.CC=O, reaction energy 0.3 kcal/mol
* C=CC(N)C#CN.CC=O, reaction energy 10.2 kcal/mol
* C[C@@H]1O[C@H](C)C(N)=C=C1N, reaction energy -13.1 kcal/mol
* C=CO[C@@H](C)[C@H](N)C=C=N, reaction energy -11.9 kcal/mol
* C=CO[C@@H](C)[C@@H]1N/C1=C/N, reaction energy 4.7 kcal/mol